Calculated reactions (gas phase, no zero-point energy; reactants and products apart; closed-shell steps only; from a machine-learned potential)

CCC([NH:1]CC)=[C:2]=NC → CCC(=[N:1]\CC)/[CH:2]=N/C ([1,3] hydrogen shift): broken N1–H3; formed C2–H3; barrier 44.4 ± 0.6 kcal/mol   reaction energy -18.7 ± 0.6 kcal/mol

CCC([NH:3][CH2:2][CH3:1])=[C:4]=NC → CCC(=[NH:3])/[CH:4]=N/C.[CH2:1]=[CH2:2] (loss of ethylene): broken C1–H5, C2–N3; formed C4–H5; barrier 52.1 ± 0.7 kcal/mol   reaction energy +2.0 ± 0.6 kcal/mol

COC(=[S:1])[C:2](C)(N)[O:3][CH3:4] → CO/C([SH:1])=[C:2](/C)N.[O:3]=[CH2:4] (loss of formaldehyde): broken C2–O3, C4–H5; formed S1–H5; barrier 43.8 ± 0.7 kcal/mol   reaction energy +24.0 ± 0.6 kcal/mol

COC(=[S:1])[C:2](C)(N)[O:3][CH3:4] → CO/C([SH:1])=[C:2](\C)N.[O:3]=[CH2:4] (loss of formaldehyde): broken C2–O3, C4–H5; formed S1–H5; barrier 46.1 ± 0.6 kcal/mol   reaction energy +24.8 ± 0.6 kcal/mol

COC(=S)[C:1](N)([CH3:2])[O:3]C → COC(=S)[C:1](N)=[CH2:2].C[OH:3] (loss of methanol): broken C1–O3, C2–H4; formed O3–H4; barrier 64.8 ± 0.6 kcal/mol   reaction energy +14.2 ± 0.6 kcal/mol

COC(=S)[C:1](C)([NH2:2])[O:3]C → COC(=S)[C:1](C)=[NH:2].C[OH:3] (loss of methanol): broken C1–O3, N2–H4; formed O3–H4; barrier 65.3 ± 0.6 kcal/mol   reaction energy +12.6 ± 0.6 kcal/mol

COC(C)(N)[C:3](=S)[O:2][CH3:1] → COC(C)(N)[CH:3]=S.[CH2:1]=[O:2] (loss of formaldehyde): broken C1–H4, O2–C3; formed C3–H4; barrier 75.6 ± 0.6 kcal/mol   reaction energy +26.2 ± 0.6 kcal/mol

COC(C)([C:2](=S)[O:1]C)[NH2:3] → COC1(C)[C:2](=S)[NH:3]1.C[OH:1] (loss of methanol): broken O1–C2, N3–H4; formed O1–H4, C2–N3; barrier 76.2 ± 0.6 kcal/mol   reaction energy +43.6 ± 0.6 kcal/mol

C1CC1C1[CH2:3][O:4]1.CN=[C:1](F)[F:2] → C/N=[C:1](/F)[O:4]C(C1CC1)[CH2:3][F:2] (two become one): broken C1–F2, C3–O4; formed C1–O4, F2–C3; barrier 68.9 ± 0.8 kcal/mol   reaction energy -30.3 ± 0.8 kcal/mol

C1OC1[CH:3]1CC1.C[N:1]=[C:2](F)F → C[NH:1][C:2](F)(F)[C:3]1(C2CO2)CC1 (addition): broken C3–H4; formed N1–H4, C2–C3; barrier 81.6 ± 0.8 kcal/mol   reaction energy -27.0 ± 0.8 kcal/mol

C1CC1[CH:3]1CO1.C[N:1]=[C:2](F)F → C[NH:1][C:2](F)(F)[C:3]1(C2CC2)CO1 (addition): broken C3–H4; formed N1–H4, C2–C3; barrier 87.3 ± 0.8 kcal/mol   reaction energy -27.3 ± 0.8 kcal/mol

C[C:1](F)([CH2:2][F:3])[SiH2:4]O → C[C:1](F)=[CH2:2].O[SiH2:4][F:3] (fragmentation): broken C1–Si4, C2–F3; formed F3–Si4; barrier 34.3 ± 0.5 kcal/mol   reaction energy -29.6 ± 0.5 kcal/mol

C[C:1](F)([CH2:2][F:3])[SiH2:4]O → C[C:1](F)([CH2:2][SiH2:4]O)[F:3] (rearrangement): broken C1–Si4, C2–F3; formed C1–F3, C2–Si4; barrier 71.8 ± 0.5 kcal/mol   reaction energy -16.9 ± 0.5 kcal/mol

C[C:1](CF)([F:2])[SiH2:3]O → C/[C:1](CF)=[SiH:3]\O.[FH:2] (loss of hydrogen fluoride): broken C1–F2, Si3–H4; formed F2–H4; barrier 74.8 ± 0.5 kcal/mol   reaction energy +31.2 ± 0.5 kcal/mol

O[SiH2]C(F)([CH3:1])[CH2:2][F:3] → O[SiH2]C1(F)[CH2:1][CH2:2]1.[FH:3] (loss of hydrogen fluoride): broken C1–H4, C2–F3; formed C1–C2, F3–H4; barrier 87.4 ± 0.5 kcal/mol   reaction energy +20.5 ± 0.5 kcal/mol

CC#C[C:1]1(CN)[NH:2][CH2:3][O:4]1 → CC#C[C:1](CN)=[NH:2].[CH2:3]=[O:4] (retro-[2+2] cycloaddition): broken C1–O4, N2–C3; barrier 38.7 ± 0.6 kcal/mol   reaction energy +1.9 ± 0.6 kcal/mol

CC#C[C:1]1(CN)[NH:2][CH2:3][O:4]1 → CC#C[C:1](CN)=[O:4].[NH:2]=[CH2:3] (retro-[2+2] cycloaddition): broken C1–N2, C3–O4; barrier 42.3 ± 0.6 kcal/mol   reaction energy +0.2 ± 0.6 kcal/mol

C[C:1]#C[C:2]1([CH2:3][NH2:4])NCO1 → C[CH:1]=C=[C:2]1NCO1.[CH2:3]=[NH:4] (fragmentation): broken C2–C3, N4–H5; formed C1–H5; barrier 55.5 ± 0.6 kcal/mol   reaction energy +29.2 ± 0.6 kcal/mol

C[C:1]#C[C:2]1(CN)N[CH2:3][O:4]1 → C[CH:1]=C=[C:2](CN)N[CH:3]=[O:4] (rearrangement): broken C2–O4, C3–H5; formed C1–H5; barrier 56.5 ± 0.6 kcal/mol   reaction energy -33.3 ± 0.6 kcal/mol

CC[C@H]1C[N:1](C)[C@H:2]1[NH2:3] → CCC(C[NH:1]C)[CH:2]=[NH:3] (rearrangement): broken N1–C2, N3–H4; formed N1–H4; barrier 55.6 ± 0.6 kcal/mol   reaction energy -3.4 ± 0.6 kcal/mol

CC[C@H:1]1[CH2:2][N:3](C)[C@H:4]1N → C/[N:3]=[CH:4]/N.CC[CH:1]=[CH2:2] (retro-[2+2] cycloaddition): broken C1–C4, C2–N3; barrier 67.8 ± 2.1 kcal/mol   reaction energy +7.2 ± 0.6 kcal/mol

CC[C@H]1C[N:1]([CH3:2])[C@H:3]1[NH2:4] → CCC(C[N:1]=[CH2:2])[CH-:3][NH3+:4] (rearrangement): broken N1–C3, C2–H5; formed N4–H5; barrier 75.0 ± 0.6 kcal/mol   reaction energy +55.5 ± 0.6 kcal/mol

C[CH2:1][C:2](C)(OO)[Cl:3] → C/[CH:1]=[C:2](/C)OO.[ClH:3] (loss of hydrogen chloride): broken C1–H4, C2–Cl3; formed Cl3–H4; barrier 33.4 ± 0.5 kcal/mol   reaction energy +22.8 ± 0.5 kcal/mol

CC[C:1](OO)([CH3:2])[Cl:3] → CC[C:1](OO)=[CH2:2].[ClH:3] (loss of hydrogen chloride): broken C1–Cl3, C2–H4; formed Cl3–H4; barrier 36.2 ± 0.5 kcal/mol   reaction energy +22.7 ± 0.5 kcal/mol

CC[C:1](Cl)([CH3:2])[O:3]O → CC[C:1](Cl)=[CH2:2].O[OH:3] (fragmentation): broken C1–O3, C2–H4; formed O3–H4; barrier 68.3 ± 0.5 kcal/mol   reaction energy +25.5 ± 0.5 kcal/mol

CC(C)c1c(Cl)n[n:1]n1[NH2:2] → CC(C)[C-]1C(Cl)=N[NH:1][N+]1=[NH:2] ([1,3] hydrogen shift): broken N2–H3; formed N1–H3; barrier 57.2 ± 0.7 kcal/mol   reaction energy +29.6 ± 0.7 kcal/mol

CC(C)[c:1]1c(Cl)nn[n:2]1[NH2:3] → CC(C)[C:1]1([NH2:3])C(Cl)=NN=[N:2]1 ([1,5] shift of a group): broken N2–N3; formed C1–N3; barrier 64.3 ± 0.7 kcal/mol   reaction energy +3.5 ± 0.7 kcal/mol

CC(C)c1c(Cl)n[n:1][n:2]1[NH2:3] → CC(C)c1c(Cl)n[n:1]([NH2:3])[n:2]1 ([1,5] shift of a group): broken N2–N3; formed N1–N3; barrier 65.2 ± 0.7 kcal/mol   reaction energy -2.4 ± 0.7 kcal/mol

CC(C)[c:1]1c(Cl)nnn1[NH2:2] → CC(C)[CH:1]1C(Cl)=N[N-][N+]1=[NH:2] ([1,3] hydrogen shift): broken N2–H3; formed C1–H3; barrier 91.6 ± 0.7 kcal/mol   reaction energy +29.2 ± 0.7 kcal/mol

CC(C)c1[c:1](Cl)[n:2][n:3][n:4]1[NH2:5] → CC(C)/C(=[CH:1]\Cl)[N:4]=[NH:5].[N:2]#[N:3] (loss of nitrogen): broken C1–N2, N3–N4, N5–H6; formed C1–H6; barrier 101.3 ± 0.7 kcal/mol   reaction energy -17.9 ± 0.7 kcal/mol

C[CH:1](C)c1c(Cl)n[n:2]n1N → C[C:1](C)=C1C(Cl)=N[NH:2]N1N ([1,5] hydrogen shift): broken C1–H3; formed N2–H3; barrier 107.2 ± 0.8 kcal/mol   reaction energy +30.6 ± 0.7 kcal/mol

COC[C@H](C)[C@@:1](C)([SH:2])[O:3]C → COCC(C)[C:1](C)=[S:2].C[OH:3] (loss of methanol): broken C1–O3, S2–H4; formed O3–H4; barrier 36.3 ± 0.7 kcal/mol   reaction energy +11.9 ± 0.7 kcal/mol

COC[C@H:1](C)[C@:2](C)(OC)[SH:3] → COC[CH2:1]C.CO[C:2](C)=[S:3] (fragmentation): broken C1–C2, S3–H4; formed C1–H4; barrier 80.2 ± 0.7 kcal/mol   reaction energy +5.2 ± 0.7 kcal/mol

COC[C@H](C)[C@@:1](OC)([CH3:2])[SH:3] → COCC(C)[C:1](OC)=[S:3].[CH4:2] (loss of methane): broken C1–C2, S3–H4; formed C2–H4; barrier 84.1 ± 0.7 kcal/mol   reaction energy +2.3 ± 0.7 kcal/mol

CC1=C(C(NCCO)=[CH2:1])[NH:2]1 → CC1=[N:2]C/1=C(/NCCO)[CH3:1] ([1,5] hydrogen shift): broken N2–H3; formed C1–H3; barrier 34.9 ± 0.7 kcal/mol   reaction energy -18.7 ± 0.7 kcal/mol

OCCNC(C1=C([CH3:2])N1)=[CH2:1] → OCCN/C(=C1\NC1=[CH2:2])[CH3:1] ([1,5] hydrogen shift): broken C2–H3; formed C1–H3; barrier 41.1 ± 0.7 kcal/mol   reaction energy -13.6 ± 0.7 kcal/mol

CC1=C([C:2](NCC[OH:3])=[CH2:1])N1 → CC1=C([C:2]2([CH3:1])NCC[O:3]2)N1 (rearrangement): broken O3–H4; formed C1–H4, C2–O3; barrier 45.0 ± 0.7 kcal/mol   reaction energy -7.6 ± 0.7 kcal/mol

C[C:3]1=C(C(NC[CH2:2]O)=[CH2:1])N1 → C[C@H:3]1N/C1=C1/NC[C@@H:2](O)[CH2:1]1 (rearrangement): broken C2–H4; formed C1–C2, C3–H4; barrier 58.3 ± 2.1 kcal/mol   reaction energy -37.8 ± 0.7 kcal/mol

C=C(NCCO)C1=[C:1]([CH3:2])[NH:3]1 → C=C(NCCO)C([CH:1]=[CH2:2])=[NH:3] (rearrangement): broken C1–N3, C2–H4; formed C1–H4; barrier 65.1 ± 0.7 kcal/mol   reaction energy -48.8 ± 0.7 kcal/mol

CC1=C([C:2](NCC[OH:3])=[CH2:1])N1 → CC1=C([CH:2]2NCC[O:3][CH2:1]2)N1 (rearrangement): broken O3–H4; formed C1–O3, C2–H4; barrier 79.8 ± 0.7 kcal/mol   reaction energy -1.5 ± 0.7 kcal/mol

NC1(O)[CH2:3]N=[N:4]1.OCC[N:2]=[NH:1] → NC1(O)[CH:3]=N[N:4]1[NH:1][NH:2]CCO (addition): broken C3–H5; formed N1–N4, N2–H5; barrier 45.2 ± 0.8 kcal/mol   reaction energy +2.1 ± 0.8 kcal/mol

C1[C@H:2]([C@@H:1]2OC[SiH2:4]2)[O:3]1 → C1[CH:2]=[CH:1]OC[SiH2:4][O:3]1 (rearrangement): broken C1–Si4, C2–O3; formed O3–Si4; barrier 25.7 ± 0.5 kcal/mol   reaction energy -53.8 ± 0.5 kcal/mol

C1O[C@H]1[C@@H:3]1[O:2][CH2:1][SiH2:4]1 → C1OC1[CH:3]=[SiH2:4].[CH2:1]=[O:2] (retro-[2+2] cycloaddition): broken C1–Si4, O2–C3; barrier 53.2 ± 2.1 kcal/mol   reaction energy +30.0 ± 0.5 kcal/mol

C1O[C@@H:1]([C@H:2]2C[O:3]2)[SiH2]1 → C1O/[C:1](=[CH:2]/C[OH:3])[SiH2]1 (rearrangement): broken C1–H4, C2–O3; formed O3–H4; barrier 59.5 ± 0.5 kcal/mol   reaction energy -16.3 ± 0.5 kcal/mol

C1[SiH2][C@H:2]([C@H:3]2CO2)[O:1]1 → C([SiH2]/[CH:2]=[C:3]1\CO1)[OH:1] (rearrangement): broken O1–C2, C3–H4; formed O1–H4; barrier 73.2 ± 0.5 kcal/mol   reaction energy -6.8 ± 0.5 kcal/mol